Isomers, calculated energies in kcal/mol (gas phase, no zero-point energy; best shapes found; machine-learned potential, ±0.6 kcal/mol)

isomer,energy
C/[O+]=C(/CCl)OC(C)=O,0
CO/C(=C/Cl)OC(C)=[OH+],19
C=C(O)O/C(CCl)=[O+]\C,22

isomer,energy
O=CCO/N=C\CCO,0
OCC/C(=N\O)C1CO1,11
O=N/C(=C/CO)CCO,11
O=N[C@H](CCO)[C@H]1CO1,28

isomer,energy
COC1(O)CC(CO)=NO1,0
COC(=O)CC(CO)N=O,9
CO[C@]1(O)C[C@@H](N=O)CO1,17
CO/C([O-])=C\C(CO)[NH+]=O,37

isomer,energy
CC=C=C=N,0
N=C=C1CC1,6
N=CC1=CC1,13
N[C@H]1C2=C[C@@H]21,40
N[C]C1=CC1,45

isomer,energy
CC1=CBCCCO1,0
CC1=CB1CCCO,20
CC#CBCCCO,26
CC#C[B-]1([OH2+])CCC1,27
B=C1CC[C@H](O)[C@@H]1C,36

isomer,energy
CC1=NOCC1C,0
C=C(C)/C(C)=[NH+]\[O-],19
C=C(C)C(C)N=O,28
C/C=C(/C)CN=O,29